Isomers, calculated energies in kcal/mol (electronic energies, gas phase; best shapes found; machine-learned potential, ±0.6 kcal/mol)

| isomer | energy |
|---|---|
| O=C1C=C(Cl)NCC1 | 0.0 |
| CCNC(Cl)=C=C=O | 29.8 |
| OC1=C=C(Cl)NCC1 | 47.3 |
| [O-]C1=C=C(Cl)[NH2+]CC1 | 72.5 |
| OC1=CC[NH2+]C(Cl)=[C-]1 | 76.0 |